Computed reactions, easiest found (electronic energies, gas phase; reactants and products apart; closed-shell steps only)

CN1C/C1=C/Br.O=C1C=CC1Cl
- CN1C[C@@H]1[C@H](Br)[C@@H]1C=C(Cl)C1=O: Ea = 38 ± 1 kcal/mol, ΔE = -38 ± 1 kcal/mol
- CN1/C(=C\Br)[C@@H]1[C@@H]1C=C(O)[C@H]1Cl: Ea = 87 ± 1 kcal/mol, ΔE = -17 ± 1 kcal/mol

O=C1CN1OCP
- C=NC(=O)OCP: Ea = 20 ± 1 kcal/mol, ΔE = -72 ± 1 kcal/mol
- C=NOCP.[C-]#[O+]: Ea = 23 ± 1 kcal/mol, ΔE = -27 ± 1 kcal/mol
- O=CP.OC1=NC1: Ea = 44 ± 1 kcal/mol, ΔE = -21 ± 1 kcal/mol

C=C(F)C(C)(O)COC
- COC[C@@]1(C)O[C@@]1(C)F: Ea = 73 ± 1 kcal/mol, ΔE = 4 ± 1 kcal/mol
- C=C(F)C(=C)COC.O: Ea = 74 ± 1 kcal/mol, ΔE = 16 ± 1 kcal/mol
- C=C(F)/C(C)=C/OC.O: Ea = 78 ± 1 kcal/mol, ΔE = 9 ± 1 kcal/mol
- C=O.CC/C(F)=C(/C)O: Ea = 87 ± 1 kcal/mol, ΔE = 11 ± 1 kcal/mol
- C.C=C(F)C(=O)COC: Ea = 92 ± 1 kcal/mol, ΔE = 14 ± 1 kcal/mol
- C=C(F)C(C)=O.COC: Ea = 98 ± 1 kcal/mol, ΔE = 15 ± 1 kcal/mol

CC(N)=C1OC(O)O1
- CC(N)=C=O.O=CO: Ea = 30 ± 1 kcal/mol, ΔE = -4 ± 1 kcal/mol

NOC1N=C1S
- N#CC(S)ON: Ea = 41 ± 1 kcal/mol, ΔE = -28 ± 1 kcal/mol
- NO.S=C1C=N1: Ea = 44 ± 1 kcal/mol, ΔE = 22 ± 1 kcal/mol
- NOCN=C=S: Ea = 52 ± 1 kcal/mol, ΔE = -35 ± 1 kcal/mol
- NOC1NC1=S: Ea = 53 ± 1 kcal/mol, ΔE = -1 ± 1 kcal/mol
- [NH-]OC1[NH+]=C1S: Ea = 56 ± 1 kcal/mol, ΔE = 53 ± 2 kcal/mol
- NOC1(S)C=N1: Ea = 58 ± 1 kcal/mol, ΔE = 6 ± 1 kcal/mol
- SC1=C=N1.[NH3+][O-]: Ea = 62 ± 1 kcal/mol, ΔE = 71 ± 1 kcal/mol

CC#CC(C)(CC)C(C)=O
- C=C.CC=C=C(C)C(C)=O: Ea = 56 ± 1 kcal/mol, ΔE = 23 ± 1 kcal/mol
- CCC1=C=C(C)OC1(C)C: Ea = 68 ± 1 kcal/mol, ΔE = 30 ± 1 kcal/mol
- C=C=O.CC=C=C(C)CC: Ea = 70 ± 1 kcal/mol, ΔE = 28 ± 1 kcal/mol
- C=C(O)C(C)(C#CC)CC: Ea = 71 ± 1 kcal/mol, ΔE = 11 ± 1 kcal/mol